Calculated start, saddle point and product (gas phase, electronic energies; from a machine-learned potential, ±0.6 kcal/mol)

C/C=C(\N)N(C)S → C/C=C(\[NH-])[NH+](C)S ([1,3] hydrogen shift)

Reactant (Å):
C -1.5 -1.8 -0.6
C -0.9 -0.4 -0.5
C 0.3 -0.3 0.1
N 1.0 -1.3 0.7
N 1.0 1.0 0.1
C 0.6 2.0 -0.8
S 1.6 1.5 1.6
H -2.3 -1.7 -1.4
H -1.9 -2.1 0.3
H -0.8 -2.5 -1.0
H -1.3 0.4 -1.0
H 1.7 -1.0 1.3
H 0.4 -2.0 1.1
H -0.4 2.4 -0.5
H 1.3 2.8 -0.8
H 0.5 1.6 -1.8
H 0.4 1.8 2.2

Transition state (Å), 54 kcal/mol above it:
C -2.0 -1.5 0.1
C -1.1 -0.3 0.1
C 0.3 -0.4 0.1
N 1.2 -1.3 0.1
N 1.1 0.8 0.1
C 1.1 1.6 -1.1
S 1.1 1.7 1.6
H -2.8 -1.4 -0.6
H -2.4 -1.7 1.0
H -1.4 -2.4 -0.2
H -1.5 0.7 0.1
H 1.9 -0.1 0.2
H 1.0 -2.3 0.2
H 0.1 2.1 -1.1
H 1.9 2.3 -1.1
H 1.2 0.9 -1.9
H -0.2 2.0 1.6

Product (Å), at +44 kcal/mol:
C -2.1 -1.2 0.1
C -1.1 -0.1 0.1
C 0.2 -0.5 0.1
N 1.0 -1.5 0.1
N 1.2 0.7 0.2
C 1.5 1.3 -1.1
S 0.8 2.0 1.4
H -3.1 -0.8 0.4
H -1.9 -2.0 0.9
H -2.2 -1.7 -0.8
H -1.4 0.9 -0.1
H 2.0 0.2 0.5
H 0.5 -2.3 -0.1
H 0.5 1.8 -1.5
H 2.3 2.1 -1.1
H 1.7 0.5 -1.8
H -0.4 1.3 1.7

Changing bonds at start, saddle and product (Å; atoms numbered as listed): N4–H12 1.01, 1.41, 2.07; N5–H12 2.43, 1.22, 1.02


C[C@H](N)[C@](S)(CO)ON → CC(N)C(=S)CO.NO

Reactant (Å):
C 0.1 1.9 -0.9
C -0.6 0.5 -0.6
N -2.0 0.6 -0.1
C 0.2 -0.3 0.5
S 0.6 0.7 1.9
C 1.5 -1.0 -0.1
O 2.5 -0.0 -0.4
O -0.6 -1.4 1.0
N -1.1 -2.1 -0.1
H 1.1 1.8 -1.3
H 0.1 2.5 0.0
H -0.5 2.4 -1.6
H -0.6 -0.1 -1.5
H -2.4 1.3 -0.6
H -2.0 0.9 0.9
H 0.9 -0.4 2.7
H 1.3 -1.5 -1.0
H 1.9 -1.7 0.6
H 2.7 0.5 0.4
H -1.2 -3.1 0.3
H -2.1 -1.8 -0.2

Transition state (Å), 32 kcal/mol above it:
C 0.1 1.7 -1.1
C -0.5 0.4 -0.6
N -1.8 0.7 0.1
C 0.4 -0.3 0.4
S 0.6 0.6 2.0
C 1.7 -0.8 -0.2
O 2.7 0.3 -0.3
O -0.3 -1.5 1.0
N -1.4 -2.1 0.2
H 1.0 1.5 -1.7
H 0.3 2.4 -0.3
H -0.6 2.1 -1.8
H -0.7 -0.3 -1.4
H -2.4 1.2 -0.5
H -1.6 1.3 0.9
H -0.4 -0.9 2.0
H 1.6 -1.1 -1.2
H 2.1 -1.6 0.4
H 2.8 0.6 0.6
H -1.6 -2.9 0.8
H -2.1 -1.4 0.3

Product (Å), at +8 kcal/mol:
C -0.2 1.7 -1.4
C -0.4 0.6 -0.5
N -1.6 0.6 0.3
C 0.8 0.5 0.4
S 0.9 1.2 1.8
C 2.0 -0.3 -0.2
O 3.2 -0.2 0.5
O -0.4 -2.3 1.0
N -1.6 -2.4 0.3
H 0.7 1.6 -2.0
H -0.2 2.7 -0.9
H -1.1 1.8 -2.1
H -0.4 -0.4 -1.1
H -2.4 1.0 -0.3
H -1.5 1.3 1.1
H -0.5 -1.9 1.9
H 2.1 -0.0 -1.2
H 1.6 -1.4 -0.2
H 3.0 0.2 1.3
H -2.2 -3.1 0.8
H -2.0 -1.5 0.4

Bond lengths, start to saddle to product (Å; atoms in order): C4–O8 1.42, 1.55, 3.11; S5–H16 1.34, 1.73, 3.46; O8–H16 2.46, 1.15, 0.96